Isomers, calculated energies in kcal/mol (electronic energies, gas phase; best shapes found; machine-learned potential)

isomer,energy
CC(=O)C(=S)C(C)C,0.0
CC(=O)[C@@]1(S)C[C@H]1C,7.4 ± 0.6
C[C@@H]1C[C@@](C)(O)C1=S,13.6 ± 0.6

---

isomer,energy
CC(=O)CCOCC=O,0.0
CC1(O)CCOC=CO1,3.4 ± 0.4
CC(=O)C[C@@H]1OC[C@@H]1O,4.3 ± 0.4
CC(=O)CCO/C=C/O,9.6 ± 0.4
C=C(O)CCOCC=O,12.6 ± 0.4

---

isomer,energy
CCC(O)(CBr)C(C)=O,0.0
CCC(O)(CBr)CC=O,8.1 ± 0.6
C=C(O)C(O)(CC)CBr,11.5 ± 0.6
CC[C@@]1(CBr)O[C@]1(C)O,19.0 ± 0.6

---

isomer,energy
NCC1(CCl)CS1,0.0
NCCC(=S)CCl,3.7 ± 0.5
C/C=C(/CCl)SN,8.1 ± 0.5
C=CC(CCl)SN,12.1 ± 0.5
NSC1(CCl)CC1,15.4 ± 0.5
CC[C-](CCl)[S+]=N,26.0 ± 0.5

---

isomer,energy
CCN([S+]=O)/C(N)=C/[O-],0.0
CCN1SO[C@@H]2O[C@@]21N,20.7 ± 0.6
CCN([S+]=O)C(=N)C[O-],49.2 ± 2.1

---

isomer,energy
CC(=O)COCCC#N,0.0
N#CCCOCCC=O,4.7 ± 0.6
N#CCCO/C=C/CO,13.1 ± 0.6
N#CCCO/C=C\CO,15.5 ± 0.6
N#CCCOCC1CO1,27.3 ± 0.6
N=C=CCOCC1CO1,55.1 ± 0.6